Easiest reactions found, calculated (gas phase, no zero-point energy; reactants and products apart)

# C=C[C@@H](Cl)[C@H](N=S)SC

| product | barrier (kJ/mol) | reaction energy (kJ/mol) |
|---|---|---|
| CS/C=N/SC/C=C\Cl | 72 ± 9 | -92 ± 9 |

# C=CS.CP(C)C

| product | barrier (kJ/mol) | reaction energy (kJ/mol) |
|---|---|---|
| C=CS[PH](C)(C)C | 66 ± 2 | 43 ± 2 |
| C.C=CSP(C)C | 293 ± 2 | -56 ± 2 |
| C.C=C(S)P(C)C | 414 ± 2 | -20 ± 2 |

# COC(=O)CC(CN)B(O)O

| product | barrier (kJ/mol) | reaction energy (kJ/mol) |
|---|---|---|
| CO[C@@]1(O)C[C@@H](CN)B(O)O1 | 205 ± 3 | 52 ± 3 |
| CO.O=C1CC(B(O)O)CN1 | 207 ± 3 | 48 ± 3 |
| CO[C@@]1(O)C[C@H](CN)B(O)O1 | 214 ± 3 | 57 ± 3 |
| CO[C@@]1(O)C[C@H](B(O)O)CN1 | 221 ± 3 | 76 ± 3 |
| C=C(CC(=O)OC)B(O)O.N | 265 ± 3 | 65 ± 3 |
| CO.NCC(C=C=O)B(O)O | 334 ± 3 | 178 ± 3 |
| COC(=O)/C=C/CN.OBO | 423 ± 9 | 150 ± 3 |
| C=N.COC(=O)CCB(O)O | 452 ± 3 | 116 ± 3 |
| C=O.NCC(C[C]O)B(O)O | 478 ± 3 | 367 ± 3 |